Loss of methanethiol: 8 computed examples (gas phase, electronic energies; closed-shell steps only; from a machine-learned potential)

barrier in kcal/mol
- COC(O)(O)SC → COC(=O)O.CS: 33.4 ± 0.5
- C=C1CC=C1OC(N)SC → C=C1CC=C1OC=N.CS: 45.8 ± 0.7
- N=C([SiH3])C(O)CS → CS.N=C([SiH3])C=O: 92.0 ± 0.5
- CS/C(O)=C(\C)C(C)S → CC(=C=O)C(C)S.CS: 46.1 ± 0.6
- CS/C(C)=C\C(C)SSC#N → C=C=CC(C)SSC#N.CS: 88.4 ± 0.8
- CCC(CBr)SC → CC/C=C/Br.CS: 75.2 ± 0.5
- CS[C@@H](O)C(=O)[C@H](F)Br → CS.O=CC(=O)C(F)Br: 55.4 ± 0.6
- CCC1(CS)CCP1 → CCC1=PCC1.CS: 81.9 ± 2.1